Reactions found by calculation (electronic energies, gas phase; reactants and products apart; closed-shell steps only; machine-learned potential)

reactant: CC(C)([OH:1])/[C:2](F)=[CH:3]\Cl
product: CC1(C)[O:1][C:2]1(F)[CH2:3]Cl
bonds: broken O1-H4; formed O1-C2, C3-H4
reaction energy: -0.06 ± 0.02 eV
barrier: 3.07 ± 0.02 eV

reactant: C[C:1](C)(/C(F)=[CH:3]\Cl)[OH:2]
product: C[C:1](C)=C(F)[CH:3](Cl)[OH:2]
bonds: broken C1-O2; formed O2-C3
reaction energy: -0.25 ± 0.02 eV
barrier: 3.15 ± 0.03 eV

reactant: CC(C)(O)/[C:1]([F:2])=[CH:3]\Cl
product: CC(C)(O)[C:1]#[C:3]Cl.[FH:2]
bonds: broken C1-F2, C3-H4; formed F2-H4
reaction energy: +1.25 ± 0.02 eV
barrier: 3.22 ± 0.03 eV

reactant: C[C:1](C)([OH:2])/[C:3](F)=C\Cl
product: C[C:1](C)=[O:2].F/[CH:3]=C/Cl
bonds: broken C1-C3, O2-H4; formed C3-H4
reaction energy: +0.49 ± 0.02 eV
barrier: 3.58 ± 0.03 eV

reactant: CC(C)(O)/[C:1]([F:2])=[CH:3]\[Cl:4]
product: CC(C)(O)/[C:1](=[CH:3]\[F:2])[Cl:4]
bonds: broken C1-F2, C3-Cl4; formed C1-Cl4, F2-C3
reaction energy: 0.00 ± 0.02 eV
barrier: 3.80 ± 0.02 eV

reactant: CC(O)([CH3:1])/[C:2](=C\Cl)[F:3]
product: CC1(O)[CH2:1]/[C:2]1=C/Cl.[FH:3]
bonds: broken C1-H4, C2-F3; formed C1-C2, F3-H4
reaction energy: +1.21 ± 0.02 eV
barrier: 4.33 ± 0.02 eV

* * *

reactant: CC(=[CH2:1])[CH2:2][C:3](N)(C=S)N=[S:4]
product: CC([CH2:1][S:4]/N=[C:3](\N)C=S)=[CH2:2]
bonds: broken C2-C3; formed C1-S4
reaction energy: -1.50 ± 0.09 eV
barrier: 0.47 ± 0.09 eV

reactant: NC(C=S)(CC(=[CH2:1])[CH3:2])[N:3]=[S:4]
product: NC1(C=S)CC(=[CH2:2])[CH2:1][S:4][NH:3]1
bonds: broken C2-H5; formed C1-S4, N3-H5
reaction energy: -1.34 ± 0.09 eV
barrier: 0.87 ± 0.09 eV

* * *

reactant: CO[NH:3]C#[C:4]Cl.SC1OC[C:2]1=[CH2:1]
product: CO[N:3]=C=[C:4](Cl)[CH2:1][C@@H:2]1CO[C@@H]1S
bonds: broken N3-H5; formed C1-C4, C2-H5
reaction energy: -2.14 ± 0.04 eV
barrier: 0.87 ± 0.04 eV

* * *

reactant: C=C1C(=O)[O:1][N:2]([NH2:3])C1NC
product: C=C(C(=O)[OH:1])C(NC)[N:2]=[NH:3]
bonds: broken O1-N2, N3-H4; formed O1-H4
reaction energy: -0.88 ± 0.03 eV
barrier: 0.77 ± 0.03 eV

reactant: C=C1C(=O)O[N:1](N)[CH:2]1[NH:3]C
product: C=C(C(=O)O[NH:1]N)/[CH:2]=[N:3]/C
bonds: broken N1-C2, N3-H4; formed N1-H4
reaction energy: +0.36 ± 0.03 eV
barrier: 2.76 ± 0.03 eV